Retro-[4+2] cycloaddition, calculated barrier and reaction energy (electronic energies, gas phase; products apart; closed-shell steps only; from a machine-learned potential)

(barrier, reaction energy; kcal/mol)
- CCC1N=CCC(C)=C1N → C#N.C=C(C)/C(N)=C\CC: 60.5 ± 0.7, 28.9 ± 0.7
- FC1OC=CCO1 → C=CC=O.O=CF: 33.3 ± 0.5, 8.6 ± 0.5
- CC1=C=C(F)C(SS)NO1 → CC#C/C(F)=C\SS.N=O: 45.2 ± 0.9, 19.1 ± 0.7
- C[C@@H]1C=C(S)C(=O)[C@](C)(F)O1 → C/C=C/C(S)=C=O.CC(=O)F: 54.2 ± 0.8, 25.7 ± 0.8
- C=C1C=C(N)SC(C)(CC)S1 → C=C=CC(N)=S.CCC(C)=S: 51.6 ± 0.8, 38.3 ± 0.8
- C[C@@H]1CC=N[C@H](O)C1=S → C=C/N=C\O.CC=C=S: 72.4 ± 0.6, 39.5 ± 0.6
- NC1=C=CCCO1 → C=CC#CN.C=O: 43.1 ± 0.5, 18.9 ± 0.5
- NC1=C=CCCO1 → C#CC(N)=O.C=C: 31.6 ± 0.5, -2.1 ± 0.5
- CC1=C=COC(C)(C)C1=O → C#CC(C)=C=O.CC(C)=O: 43.8 ± 0.4, 2.1 ± 0.4
- CC1=C(F)NOC(C)C1 → C=C(C)C(=N)F.CC=O: 22.1 ± 0.6, -21.4 ± 0.6